Calculated reaction path (electronic energies, gas phase; ±0.7 kcal/mol)

C=C(/C=C/CF)CNC → CNCC1=CC(CF)C1 (ring closure (ring of 4))

Start (Å)
C 2.27 -0.26 0.16
C 0.94 -0.42 0.08
C 0.02 -0.06 1.16
C 0.21 0.95 2.02
C -0.71 1.29 3.13
F -1.75 0.39 3.22
C 0.31 -1.01 -1.15
N -0.68 -0.10 -1.71
C -1.27 -0.62 -2.93
H 2.74 0.10 1.07
H 2.91 -0.52 -0.67
H -0.89 -0.64 1.25
H 1.08 1.60 1.92
H -0.18 1.28 4.09
H -1.15 2.28 3.00
H 1.10 -1.28 -1.87
H -0.20 -1.93 -0.88
H -0.24 0.79 -1.89
H -0.52 -0.90 -3.69
H -1.84 -1.52 -2.70
H -1.94 0.11 -3.36

Saddle point (Å), 41.6 kcal/mol above the start
C 1.63 -0.43 0.81
C 0.38 -0.39 0.12
C -0.45 0.33 0.95
C 0.43 1.06 1.80
C 0.14 1.33 3.23
F -0.42 0.21 3.84
C 0.13 -0.95 -1.24
N -1.00 -0.30 -1.88
C -1.20 -0.79 -3.24
H 1.66 -0.90 1.78
H 2.58 -0.42 0.27
H -1.53 0.30 1.02
H 1.12 1.76 1.34
H 1.04 1.60 3.78
H -0.59 2.14 3.33
H 1.06 -0.88 -1.82
H -0.10 -2.02 -1.16
H -0.84 0.70 -1.89
H -0.31 -0.71 -3.87
H -1.50 -1.83 -3.21
H -2.01 -0.22 -3.71

Product (Å), 6.9 kcal/mol from the start
C 1.51 0.11 0.94
C 0.30 -0.01 0.03
C -0.40 0.94 0.67
C 0.69 1.22 1.67
C 0.39 0.98 3.13
F -0.14 -0.29 3.32
C 0.06 -0.87 -1.15
N -1.15 -0.47 -1.86
C -1.37 -1.27 -3.05
H 1.71 -0.77 1.55
H 2.43 0.44 0.47
H -1.39 1.34 0.53
H 1.14 2.21 1.59
H 1.30 1.04 3.73
H -0.34 1.69 3.51
H 0.95 -0.87 -1.79
H -0.08 -1.91 -0.82
H -1.06 0.51 -2.12
H -0.52 -1.27 -3.75
H -1.57 -2.30 -2.76
H -2.25 -0.90 -3.58

Changing bonds at start, saddle and product (Å; atoms numbered as listed): C1-C4 3.02, 2.15, 1.56


C1=C2CCC(O2)[SiH2]1 → O=C1CC[C@H]2[SiH2][C@@H]12 ([1,3] shift of a group)

Start (Å)
C 1.44 0.69 0.73
C 0.90 0.61 -0.51
C -0.41 1.20 -0.95
C -1.29 0.01 -0.44
C -0.27 -1.14 -0.17
O 0.87 -0.71 -1.00
Si 0.89 -0.99 1.35
H 1.42 1.62 1.28
H -0.64 2.14 -0.45
H -0.48 1.32 -2.02
H -2.00 -0.30 -1.21
H -1.85 0.28 0.45
H -0.61 -2.12 -0.51
H 0.30 -0.81 2.70
H 1.80 -2.15 1.38

Saddle point (Å), 34.9 kcal/mol above the start
C 1.34 0.71 0.82
C 0.98 0.60 -0.54
C -0.30 1.18 -1.01
C -1.27 0.03 -0.51
C -0.58 -1.12 0.17
O 1.29 -0.51 -1.09
Si 0.97 -1.05 1.25
H 1.20 1.62 1.39
H -0.55 2.13 -0.55
H -0.36 1.24 -2.09
H -1.85 -0.36 -1.35
H -2.00 0.45 0.18
H -1.25 -1.98 0.26
H 0.56 -1.15 2.68
H 1.91 -2.15 1.02

Product (Å), -33.2 kcal/mol from the start
C 0.79 0.47 0.86
C 0.90 0.97 -0.54
C -0.24 0.36 -1.36
C -1.34 0.05 -0.34
C -0.61 -0.21 0.98
O 1.73 1.74 -0.97
Si 0.80 -1.38 1.06
H 1.19 1.11 1.63
H -0.54 1.05 -2.15
H 0.14 -0.55 -1.84
H -1.97 -0.78 -0.64
H -1.98 0.93 -0.22
H -1.17 -0.02 1.89
H 1.21 -1.89 2.37
H 1.16 -2.22 -0.09

Changing bonds at start, saddle and product (Å; atoms numbered as listed): C5-O6 1.47, 2.34, 3.61; C1-C5 2.66, 2.74, 1.56


CSC1=C=C(C)NC(=O)C1C → CSC1=C=C(C)N=C(O)C1C ([1,3] hydrogen shift)

Start (Å)
C -2.45 -2.18 -1.03
S -2.15 -1.59 0.64
C -0.72 -0.66 0.39
C -0.07 -0.48 -0.78
C 0.59 0.66 -1.06
C 1.68 0.84 -2.07
N 0.24 1.78 -0.30
C -0.13 1.64 1.03
O -0.29 2.60 1.75
C -0.24 0.20 1.54
C 1.12 -0.23 2.11
H -2.82 -1.37 -1.65
H -3.18 -2.98 -0.96
H -1.51 -2.55 -1.44
H 2.57 1.25 -1.59
H 1.92 -0.12 -2.52
H 1.37 1.53 -2.85
H 0.45 2.72 -0.60
H -0.98 0.22 2.34
H 1.87 -0.25 1.32
H 1.04 -1.22 2.54
H 1.43 0.47 2.88

Saddle point (Å), 47.1 kcal/mol above the start
C -2.41 -2.25 -1.03
S -2.10 -1.64 0.63
C -0.70 -0.66 0.35
C -0.09 -0.47 -0.84
C 0.59 0.66 -1.15
C 1.67 0.82 -2.16
N 0.28 1.79 -0.36
C -0.05 1.58 0.90
O -0.07 2.71 1.50
C -0.25 0.22 1.50
C 1.06 -0.23 2.16
H -2.78 -1.45 -1.66
H -3.14 -3.04 -0.94
H -1.48 -2.63 -1.44
H 2.56 1.25 -1.71
H 1.91 -0.15 -2.60
H 1.34 1.49 -2.96
H 0.28 2.98 0.24
H -1.03 0.28 2.26
H 1.86 -0.28 1.42
H 0.93 -1.21 2.61
H 1.36 0.48 2.94

Product (Å), 13.3 kcal/mol from the start
C -2.47 -2.23 -1.01
S -2.12 -1.61 0.64
C -0.69 -0.70 0.32
C -0.07 -0.55 -0.86
C 0.62 0.57 -1.18
C 1.73 0.68 -2.16
N 0.30 1.79 -0.50
C -0.03 1.59 0.72
O -0.22 2.62 1.55
C -0.20 0.23 1.41
C 1.12 -0.17 2.06
H -2.85 -1.44 -1.64
H -3.21 -3.02 -0.91
H -1.55 -2.63 -1.43
H 2.61 1.13 -1.68
H 1.98 -0.29 -2.57
H 1.44 1.35 -2.97
H -0.03 3.42 1.04
H -0.96 0.34 2.18
H 1.89 -0.28 1.29
H 1.01 -1.12 2.58
H 1.44 0.59 2.77

Bond lengths, start to saddle to product (Å; atoms in order): N7-H18 1.01, 1.34, 2.27; O9-H18 2.46, 1.33, 0.97